[2+1] cycloaddition, calculated (gas phase, electronic energies; relative to separate molecules)

reaction energy, barrier in kJ/mol
- C=N.C=[N+]=[N-] → C=NN1CN1: 44 ± 2, 130 ± 2
- CNC#CO.S=C1CC12CN2 → CN[C][C@]1(O)S[C@]12C[C@]21CN1: -139 ± 3, 24 ± 3
- C#CCC=N.C=[N+]=[N-] → C#CCC1NN1N=C: 48 ± 2, 133 ± 2
- C=N.CP(C)C → CP1(C)(C)CN1: 77 ± 2, 199 ± 2
- C#CCC=N.C=[N+]=[N-] → C=NN1C=C1CC=N: 57 ± 2, 155 ± 2